[1,5] hydrogen shift, calculated barrier and reaction energy (gas phase, no zero-point energy; closed-shell steps only)

barrier, reaction energy in kJ/mol
C#CC1=C(CN)ON1>>C=C=C1NO/C1=C\N  216 ± 2  -8 ± 2
CC#CC(C)(N)NC>>C=C=[C-]C(C)(N)[NH2+]C  244 ± 2  203 ± 2
CC(=N\C1CO1)/C(F)=C(/C)O>>CC(=O)/C(F)=C(/C)NC1CO1  15 ± 3  -26 ± 3
CC(=S)/C(S)=C(\C)N>>C=C(N)/C(S)=C(/C)S  100 ± 2  37 ± 2
CCC1=CC=COC1>>C/C=C1\C=CCOC1  287 ± 1  13 ± 1